Calculated reactions, lowest barriers found (gas phase, electronic energies; reactants and products apart; closed-shell steps only)

C=C(O)CP.CSB(C)C
* C.C=C(CP)OB(C)SC, ΔE -111 ± 3 kJ/mol, activation energy 152 ± 3 kJ/mol
* CB(C)SCC(C)(O)CP, ΔE -87 ± 3 kJ/mol, activation energy 362 ± 9 kJ/mol

CC/C(=C\C/C=C/Cl)NP
* C/C=C(\NP)[C@H]1C[C@H]1CCl, ΔE 19 ± 3 kJ/mol, activation energy 182 ± 3 kJ/mol
* C#CCl.C=CC(CC)NP, ΔE 222 ± 3 kJ/mol, activation energy 359 ± 3 kJ/mol
* CC/C(=N/P)[C@H]1CC[C@H]1Cl, ΔE 11 ± 3 kJ/mol, activation energy 406 ± 3 kJ/mol

C=C(O)[C@H]1C[C@@]1(C)CS
* CC(=O)[C@H]1C[C@@]1(C)CS, ΔE -54 ± 3 kJ/mol, activation energy 231 ± 3 kJ/mol  ([1,3] hydrogen shift)
* C=C(O)[C@@H](C)[C@]1(C)CS1, ΔE -43 ± 3 kJ/mol, activation energy 244 ± 3 kJ/mol
* C=C(O)CCC1(C)CS1, ΔE -37 ± 3 kJ/mol, activation energy 246 ± 3 kJ/mol
* C=C(C)C/C=C(\O)CS, ΔE -23 ± 3 kJ/mol, activation energy 256 ± 3 kJ/mol
* C[C@@H](CS)C[C@@H]1CC1=O, ΔE 46 ± 3 kJ/mol, activation energy 277 ± 3 kJ/mol
* C[C@]12CSC[C@H](O)[C@H]1C2, ΔE -53 ± 3 kJ/mol, activation energy 331 ± 3 kJ/mol

C=CN(O)C(=S)CC
* C/C=[N+](\[O-])C(=S)CC, ΔE 55 ± 2 kJ/mol, activation energy 192 ± 3 kJ/mol  ([1,4] hydrogen shift)
* C/C=N/O.CC=C=S, ΔE 118 ± 2 kJ/mol, activation energy 301 ± 3 kJ/mol
* C/C=N\O.CC=C=S, ΔE 118 ± 2 kJ/mol, activation energy 314 ± 3 kJ/mol

FC1(S)CNC1.SCS
* CC(F)(S)CNSCS, ΔE -124 ± 3 kJ/mol, activation energy 279 ± 9 kJ/mol

O=C(Br)OC1=CC1
* C#CCOC(=O)Br, ΔE -92 ± 2 kJ/mol, activation energy 182 ± 2 kJ/mol
* BrC1=CC1.O=C=O, ΔE -87 ± 2 kJ/mol, activation energy 207 ± 2 kJ/mol  (loss of carbon dioxide)

C=C(O)CC=N.CC=C(O)O
* C[C@H](C(=O)O)[C@](C)(O)CC=N, ΔE -194 ± 3 kJ/mol, activation energy 86 ± 3 kJ/mol  (addition)
* C/C(O)=C/C=N.CCC(=O)O, ΔE -170 ± 3 kJ/mol, activation energy 148 ± 3 kJ/mol

C/C=C(\Cl)C(N)OCC
* CC/C(Cl)=C/N.CC=O, ΔE 14 ± 3 kJ/mol, activation energy 172 ± 3 kJ/mol  (loss of acetaldehyde)
* C/C=C(\Cl)C=N.CCO, ΔE 53 ± 3 kJ/mol, activation energy 243 ± 3 kJ/mol  (loss of ethanol)
* C/C=C(\Cl)C(N)O.C=C, ΔE 73 ± 3 kJ/mol, activation energy 295 ± 3 kJ/mol  (loss of ethylene)
* C=C/C(Cl)=C/N.CCO, ΔE 53 ± 3 kJ/mol, activation energy 309 ± 3 kJ/mol  (loss of ethanol)
* C/C=C\Cl.CCOC=N, ΔE 49 ± 3 kJ/mol, activation energy 329 ± 3 kJ/mol
* C/C=C1\CCOC1N.Cl, ΔE -1 ± 3 kJ/mol, activation energy 332 ± 3 kJ/mol  (loss of hydrogen chloride)
* CCO[C@H]1N[C@]1(Cl)CC, ΔE 54 ± 3 kJ/mol, activation energy 345 ± 3 kJ/mol